Isomers by computed energy, kcal/mol (gas phase, no zero-point energy; best shapes found; machine-learned potential, ±0.6 kcal/mol)

CO/C(C)=N\CS < C=NC(C)(S)OC < COC(C)N1CS1 < CO/C(C)=[NH+]\C[S-]
0.0, 9.2, 22.9, 24.4

COC(=O)C/N=C(\CS)OC < COC1=NCC(O)(OC)SC1 < CO[C@H]1C=N[C@@](CS)(OC)O1
0.0, 6.7, 16.3

CC1(C)CP=CCC1N < CC1(C)CPC=CC1N < CC1(C)CPC[C@H]2N[C@H]21 < CC(C)CP/C=C\C=N < CC1(C)CP=C[CH-]C1[NH3+]
0.0, 1.9, 11.7, 17.3, 37.8

COC/N=C(/C[Si](C)(C)C)OC < COCN/C(=C\[Si](C)(C)C)OC < COCN/C(=C/[Si](C)(C)C)OC
0.0, 4.5, 5.7

NC(=O)C(N)=S < NC(=[NH2+])C([O-])=S < N=C(N)C(O)=S < N=C([NH3+])C([O-])=S
0.0, 17.0, 18.2, 40.5

CCOC1SC1(C)C < C=C(C)C(S)OCC < CCOC/C(C)=C\S
0.0, 6.5, 8.8